Isomers by computed energy, kcal/mol (gas phase, no zero-point energy; best shapes found; machine-learned potential, ±0.5 kcal/mol)

| isomer | energy |
|---|---|
| C=NCC[Si](N)(O)O | 0.0 |
| N[Si@@H](O)[C@@H]1CNCO1 | 45.2 |
| O[C@H]1CNCN[Si@H]1O | 46.1 |
| C=NC[C@H](O)[Si@@H](N)O | 51.0 |

---

| isomer | energy |
|---|---|
| COC1(C)CC(=O)C(C)=C1C | 0.0 |
| COC1=C(C)C(C)=C(O)CC1 | 16.4 |
| CO[C@]12CC(O)=C(C)[C@@]1(C)C2 | 27.7 |
| COC1=C(C)[C@]2(C)C[C@]2(O)C1 | 29.9 |
| C=C(O)/C(C)=C(/C)C(=C)OC | 36.0 |
| C=C(O)/C(C)=C(/C)C1CCO1 | 40.3 |
| C=C(OC)[C@H](C)[C@@]1(C)CC1=O | 49.5 |

---

| isomer | energy |
|---|---|
| [NH3+]Cc1ccco1 | 0.0 |
| [NH3+]/C=C1/C=CCO1 | 8.8 |
| NCC1=[O+]CC=C1 | 13.6 |
| NCC1C=CC=[O+]1 | 18.7 |
| NCC1=[O+]C=CC1 | 23.5 |
| NCC1=CCC=[O+]1 | 30.4 |
| [NH3+]C=C=C/C=C\O | 37.5 |

---

| isomer | energy |
|---|---|
| SC1=CC=CC1 | 0.0 |
| C=CCC=C=S | 23.7 |
| CC1CC1=C=S | 34.1 |
| C=CCC#CS | 35.8 |
| C1=CC2[SH+][C-]2C1 | 64.2 |

---

| isomer | energy |
|---|---|
| C[C@H]1NCN[C@@H]1N | 0.0 |
| C=N[C@H](N)[C@@H](C)N | 9.8 |
| CC(C=N)NCN | 10.7 |

---

| isomer | energy |
|---|---|
| CB1CCCO1 | 0.0 |
| C=CCB(C)O | 6.1 |
| CB1CC(C)O1 | 13.5 |
| C=COB(C)C | 15.6 |
| C=CCOBC | 28.1 |
| C[BH-]1CCC=[O+]1 | 41.2 |
| C=BOCCC | 47.3 |

---

| isomer | energy |
|---|---|
| BN1CS[Si](F)(Cl)C12CC2 | 0.0 |
| F[SiH]1SCN(BCl)C12CC2 | 4.5 |
| [BH3-][N+]1=CS[Si](F)(Cl)C12CC2 | 23.1 |
| BN(C=S)C1([SiH](F)Cl)CC1 | 28.9 |

---

| isomer | energy |
|---|---|
| C=C(S)C=C=O | 0.0 |
| O=C=CCC=S | 3.7 |
| O=C1[C@H]2C[C@@]12S | 23.5 |
| O=C(S)C1=CC1 | 26.5 |
| OC1=C2CC12S | 56.3 |

---

| isomer | energy |
|---|---|
| O=NCCC(Cl)C=S | 0.0 |
| O=NCC/C=C\SCl | 3.2 |
| ClON1CCC=CS1 | 19.9 |

---

| isomer | energy |
|---|---|
| O=C(O)/C=C(\O)CF | 0.0 |
| O=C(O)CC(=O)CF | 3.2 |
| O=C1COC(O)(F)C1 | 6.2 |